Substituent effects on [R]C1CC[C+](C)C1, computed (gas phase, electronic energies; lowest routes found)

R = hydroxymethyl: C[C+]1CCC(CO)C1 → OCC1C[CH+]CCC1

| R | barrier (eV) | reaction energy (eV) |
|---|---|---|
| dihydroxyboryl | 1.64 ± 0.03 | 0.29 ± 0.03 |
| acetoxy | 1.51 ± 0.02 | 0.50 ± 0.02 |
| methoxycarbonyl | 1.54 ± 0.02 | 0.49 ± 0.02 |
| H | 1.49 ± 0.01 | 0.39 ± 0.01 |
| hydroxymethyl | 1.66 ± 0.01 | 0.66 ± 0.01 |